Computed reactions and their energies (gas phase, electronic energies; products apart; closed-shell steps only; ±0.5 kcal/mol)

reactant: COC(O)(Cc1ccncc1)C1CCC1
product: CO.O/C(=C\c1ccncc1)C1CCC1
reaction energy: 18 kcal/mol

reactant: COC(O)CBr
product: CO.O=CCBr
reaction energy: 16 kcal/mol

reactant: COC(O)CBr
product: Br.COC(C)=O
reaction energy: -10 kcal/mol

reactant: COC(O)CBr
product: Br.COCC=O
reaction energy: 20 kcal/mol

reactant: COC(O)CBr
product: COC(Br)CO
reaction energy: 3 kcal/mol

reactant: COC(O)CBr
product: Br.COC1CO1
reaction energy: 35 kcal/mol

reactant: COC(O)CBr
product: CO/C=C/Br.O
reaction energy: 20 kcal/mol

reactant: COC(O)CBr
product: CO/C=C\Br.O
reaction energy: 21 kcal/mol

reactant: COC(O)CBr
product: CBr.COC=O
reaction energy: 0 kcal/mol

reactant: COC(O)CBr
product: COC(=O)CBr.[H][H]
reaction energy: 11 kcal/mol

reactant: COC(O)CBr
product: C.O=C(O)CBr
reaction energy: -15 kcal/mol

reactant: COC(O)(CF)CSC
product: CO.CSCC(=O)CF
reaction energy: 12 kcal/mol

reactant: COC(O)(CF)CSC
product: CO/C(=C/SC)CF.O
reaction energy: 20 kcal/mol

reactant: COC(O)(CF)CSC
product: CO.CSC/C(O)=C/F
reaction energy: 22 kcal/mol

reactant: COC(O)(CF)CSC
product: CO/C(=C\F)CSC.O
reaction energy: 23 kcal/mol

reactant: COC(O)(CF)CSC
product: COCC(O)(CF)SC
reaction energy: 7 kcal/mol

reactant: COC(O)(CF)CSC
product: COC(=O)CF.CSC
reaction energy: 1 kcal/mol

reactant: COC(O)(CF)CSC
product: COC(O)(F)CCSC
reaction energy: -14 kcal/mol

reactant: COC(O)Cc1ccc(F)cc1
product: CO.O=CCc1ccc(F)cc1
reaction energy: 16 kcal/mol

reactant: COC(O)Cc1ccc(F)cc1
product: C=C1C=CC(F)=CC1.COC=O
reaction energy: 33 kcal/mol

reactant: COC(O)Cc1ccc(F)cc1
product: CO/C=C/c1ccc(F)cc1.O
reaction energy: 16 kcal/mol

reactant: COC(O)Cc1ccc(F)cc1
product: COC=O.Cc1ccc(F)cc1
reaction energy: 1 kcal/mol

reactant: C=CCCC(O)OC
product: C=CCCC=O.CO
reaction energy: 15 kcal/mol

reactant: C=CCCC(O)OC
product: CO[C@@H]1CC[C@@H](C)O1
reaction energy: -13 kcal/mol

reactant: C=CCCC(O)OC
product: C=CC/C=C/OC.O
reaction energy: 19 kcal/mol

reactant: C=CCCC(O)OC
product: COC1CCCCO1
reaction energy: -12 kcal/mol

reactant: C=CCCC(O)OC
product: C=CCC.COC=O
reaction energy: 2 kcal/mol

reactant: COC(O)(CCC#N)N(C)C
product: CN(C)C(=O)CCC#N.CO
reaction energy: -3 kcal/mol

reactant: COC(O)(CCC#N)N(C)C
product: CNC.COC(=O)CCC#N
reaction energy: -1 kcal/mol

reactant: COC(O)(CCC#N)N(C)C
product: CN(C)/C(O)=C\CC#N.CO
reaction energy: 24 kcal/mol

reactant: COC(O)(CCC#N)N(C)C
product: CO/C(=C/CC#N)N(C)C.O
reaction energy: 19 kcal/mol

reactant: COC(O)(CCC#N)N(C)C
product: CN(C)C.N#CCCC(=O)O
reaction energy: -7 kcal/mol

reactant: COC(C)(O)C1CCC1
product: CC(=O)C1CCC1.CO
reaction energy: 11 kcal/mol

reactant: COC(C)(O)C1CCC1
product: COC(C)=C1CCC1.O
reaction energy: 22 kcal/mol

reactant: COC(C)(O)C1CCC1
product: C=C(OC)C1CCC1.O
reaction energy: 18 kcal/mol

reactant: COC(C)(O)C1CCC1
product: C.COC(=O)C1CCC1
reaction energy: -4 kcal/mol

reactant: COC(C)(O)C1CCC1
product: C1CCC1.COC(C)=O
reaction energy: 0 kcal/mol

reactant: C=CCC(O)(CC=C)OC
product: C=CC.C=CCC(=O)OC
reaction energy: -3 kcal/mol

reactant: C=CCC(O)(CC=C)OC
product: C=CCC(=O)CC=C.CO
reaction energy: 11 kcal/mol

reactant: C=CCC(O)(CC=C)OC
product: C=C/C=C(\O)CC=C.CO
reaction energy: 15 kcal/mol

reactant: C=CCC(O)(CC=C)OC
product: C=C/C=C(\CC=C)OC.O
reaction energy: 12 kcal/mol